Retro-[2+2] cycloaddition, calculated (gas phase, electronic energies; closed-shell steps only)

(barrier; kcal/mol)
NCC1C=NO1 | C#N.NCC=O | 37.9 ± 2.0
NC#CC1OCN1N | C=O.NC#C/C=N/N | 38.9 ± 0.6
NC(O)CC1CCC1 | C=C.C=CCC(N)O | 68.1 ± 2.1
NCC1(CO)COC1=O | C=C(CN)CO.O=C=O | 44.2 ± 0.7
C=C(C)[C@H](O)[C@H]1OCS1 | C=C(C)C(O)C=O.C=S | 36.8 ± 0.7
COP(OC)OCC1CCC1 | C=C.C=CCOP(OC)OC | 68.8 ± 2.1